Substituent effects on [R]C(C)Cl with cyanomethanide (loss of chloride), computed (electronic energies, gas phase; relative to the pair in contact; lowest routes found; ±0.6 kcal/mol)

R = trifluoromethyl: CC(Cl)C(F)(F)F.[CH2-]C#N → C=CC(F)(F)F.CC#N.[Cl-]

barrier, kcal/mol
CCCl.[CH2-]C#N → C=C.CC#N.[Cl-]: 18.6
C#CC(C)Cl.[CH2-]C#N → C#CC=C.CC#N.[Cl-]: 15.7
CC(Cl)C(F)(F)F.[CH2-]C#N → C=CC(F)(F)F.CC#N.[Cl-]: 17.5
CC(C)Cl.[CH2-]C#N → C=CC.CC#N.[Cl-]: 18.9
COCC(C)Cl.[CH2-]C#N → C=CCOC.CC#N.[Cl-]: 20.3